Isomers by computed energy, kJ/mol (gas phase, electronic energies; best shapes found)

C=C=C1S/C1=C\C  0
C#CC1=C(CC)S1  54 ± 2
C=C1[C]S/C1=C\C  70 ± 2

---

CC1=CC1NC=O  0
CC1(NC=O)C=C1  13 ± 2
CC1=CC1OC=N  56 ± 2
CC1(C2NO2)C=C1  272 ± 2

---

CC(N)=O  0
C=CNO  277 ± 1
CC1NO1  291 ± 1

---

[C-]#[N+][C@H]1CC[C@]1(F)C(=O)Cl  0
O=C(Cl)[C@@]1(F)CCC2=N[C@@H]21  70 ± 3
C=CC1=NC1/C(F)=C(\O)Cl  120 ± 3

---

CC1CC=C(O)C(=N)S1  0
CC1CCC(=O)C(=N)S1  3 ± 3
C/C=C\CC(=O)C(N)=S  23 ± 3
C=CCCC(=O)C(N)=S  28 ± 3
CC(S)CCC(=O)C#N  41 ± 3
C/C=C/CC(=O)C(=N)S  68 ± 3
C=CCCC(=O)C(=N)S  83 ± 3
CC(=S)CCC(O)=C=N  179 ± 3

---

CC1NCCP1N  0
C=CP(N)CCN  63 ± 2
CC1NP1CCN  100 ± 2